Lowest calculated barriers found (gas phase, electronic energies; reactants and products apart; closed-shell steps only; from a machine-learned potential)

reactant: C=C1O[C@@H](S)[C@](Cl)(CBr)O1
product: CC(=O)OC(Cl)(C=S)CBr
barrier: 35.8 ± 0.7 kcal/mol
reaction energy: -10.8 ± 0.7 kcal/mol

reactant: C=C1O[C@@H](S)[C@](Cl)(CBr)O1
product: C=C(O)OC(Cl)(C=S)CBr
barrier: 50.3 ± 0.7 kcal/mol
reaction energy: 16.9 ± 0.7 kcal/mol

reactant: C=C1O[C@@H](S)[C@](Cl)(CBr)O1
product: CC(=O)OC(S)/C(Cl)=C\Br
barrier: 54.4 ± 0.7 kcal/mol
reaction energy: -8.7 ± 0.7 kcal/mol

reactant: C=C1O[C@@H](S)[C@](Cl)(CBr)O1
product: C=C(Cl)C(S)OC(=O)CBr
barrier: 66.2 ± 2.1 kcal/mol
reaction energy: -7.4 ± 0.7 kcal/mol

reactant: C=C1O[C@@H](S)[C@](Cl)(CBr)O1
product: C=C(OC=S)OC(Cl)CBr
barrier: 81.7 ± 0.7 kcal/mol
reaction energy: 16.3 ± 0.7 kcal/mol


reactant: BC(C)(C)C(F)N=O
product: BF.CC(C)=CN=O
barrier: 18.4 ± 0.6 kcal/mol
reaction energy: -27.0 ± 0.6 kcal/mol


reactant: C#CC(C)C=C.O=C/N=C1/CP1
product: C#C[C@@H](C)[C@H]1C[C@]2(CP2)N=CO1
barrier: 17.3 ± 0.8 kcal/mol
reaction energy: -44.9 ± 0.8 kcal/mol

reactant: C#CC(C)C=C.O=C/N=C1/CP1
product: C=C[C@@H](C)C#C[C@@]1(/N=C\O)CP1
barrier: 20.3 ± 0.8 kcal/mol
reaction energy: -31.2 ± 0.8 kcal/mol

reactant: C#CC(C)C=C.O=C/N=C1/CP1
product: C=C[C@@H](C)C1=COC=N[C@@]12CP2
barrier: 24.1 ± 0.8 kcal/mol
reaction energy: -56.2 ± 0.8 kcal/mol

reactant: C#CC(C)C=C.O=C/N=C1/CP1
product: C#C[C@@H](C)CC[C@@]1(N=C=O)CP1
barrier: 24.9 ± 0.8 kcal/mol
reaction energy: -52.4 ± 0.8 kcal/mol

reactant: C#CC(C)C=C.O=C/N=C1/CP1
product: C#CC(C)CCP1C/C1=N/C=O
barrier: 39.3 ± 0.8 kcal/mol
reaction energy: -30.4 ± 0.8 kcal/mol


reactant: C#CC(=O)OC(C)C(C)C
product: C#CC(=O)O.CC=C(C)C
barrier: 50.9 ± 0.4 kcal/mol
reaction energy: 16.6 ± 0.4 kcal/mol

reactant: C#CC(=O)OC(C)C(C)C
product: C#CC(=O)C(C)C.CC=O
barrier: 97.7 ± 0.4 kcal/mol
reaction energy: 23.2 ± 0.4 kcal/mol

reactant: C#CC(=O)OC(C)C(C)C
product: C[C@@H]1CC=C=C(O)O[C@@H]1C
barrier: 102.7 ± 0.4 kcal/mol
reaction energy: 16.6 ± 0.4 kcal/mol


reactant: C[C@@H](Cl)C[C@](C)(O)P
product: CC(=P)CC(C)Cl.O
barrier: 50.0 ± 0.6 kcal/mol
reaction energy: 10.7 ± 0.6 kcal/mol

reactant: C[C@@H](Cl)C[C@](C)(O)P
product: C/C=C/C(C)(O)P.Cl
barrier: 52.3 ± 0.6 kcal/mol
reaction energy: 19.6 ± 0.6 kcal/mol

reactant: C[C@@H](Cl)C[C@](C)(O)P
product: CC(=O)CC(C)Cl.P
barrier: 53.8 ± 0.6 kcal/mol
reaction energy: 8.9 ± 0.6 kcal/mol

reactant: C[C@@H](Cl)C[C@](C)(O)P
product: C/C(P)=C\C(C)Cl.O
barrier: 68.9 ± 0.6 kcal/mol
reaction energy: 13.4 ± 0.6 kcal/mol

reactant: C[C@@H](Cl)C[C@](C)(O)P
product: C=C(P)CC(C)Cl.O
barrier: 70.8 ± 0.6 kcal/mol
reaction energy: 13.8 ± 0.6 kcal/mol

reactant: C[C@@H](Cl)C[C@](C)(O)P
product: CC(=O)P.CC(C)Cl
barrier: 91.2 ± 0.6 kcal/mol
reaction energy: 10.0 ± 0.6 kcal/mol


reactant: C[C@@H]1CN(C)C[C@@]1(C)S
product: C=C1CN(C)CC1C.S
barrier: 69.5 ± 2.1 kcal/mol
reaction energy: 20.6 ± 0.6 kcal/mol

reactant: C[C@@H]1CN(C)C[C@@]1(C)S
product: CCCN(C)CC(C)=S
barrier: 74.0 ± 0.7 kcal/mol
reaction energy: 13.8 ± 0.6 kcal/mol

reactant: C[C@@H]1CN(C)C[C@@]1(C)S
product: C[C@@H]1CN(C)C[C@H]1CS
barrier: 88.1 ± 0.6 kcal/mol
reaction energy: 0.3 ± 0.6 kcal/mol

reactant: C[C@@H]1CN(C)C[C@@]1(C)S
product: C=C(S)C(C)CN(C)C
barrier: 111.7 ± 0.7 kcal/mol
reaction energy: 19.2 ± 0.6 kcal/mol